Calculated reaction energies (electronic energies, gas phase; relative to the pair in contact; products in contact; ±0.6 kcal/mol)

reactant: O=N[O-].OCC(F)F
product: O=NOC(F)CO.[F-]
reaction energy: 8 kcal/mol

reactant: O=N[O-].OCC(F)F
product: F.O/C=C/F.O=N[O-]
reaction energy: 2 kcal/mol

reactant: O=N[O-].OCC(F)F
product: O=NOCC(F)F.[OH-]
reaction energy: 49 kcal/mol